Calculated reactions, lowest barriers found (gas phase, no zero-point energy; reactants and products apart; closed-shell steps only; from a machine-learned potential)

CC(C)(OCNN)C(N)=O

| product | reaction energy (kcal/mol) | barrier (kcal/mol) |
|---|---|---|
| C=NN.CC(C)(O)C(N)=O | 8 ± 1 | 54 ± 1 |
| CC(C)(OCNN)C(=N)O | 13 ± 1 | 57 ± 1 |
| CC(C)=C(N)O.NNC=O | 16 ± 1 | 70 ± 1 |
| CC(C)OCNN.N=C=O | 20 ± 1 | 92 ± 1 |
| C=C(C)OCNN.NC=O | 28 ± 1 | 116 ± 1 |


C[C@@]12OCC(=O)[C@@H]1O2

| product | reaction energy (kcal/mol) | barrier (kcal/mol) |
|---|---|---|
| CC1OCC(=O)C1=O | -9 ± 1 | 43 ± 1 |
| CC1=COC(=O)CO1 | -16 ± 1 | 44 ± 1 |
| C=C1OCC(=O)C1O | -4 ± 1 | 51 ± 1 |
| CC(=O)C1OCC1=O | 2 ± 1 | 62 ± 1 |
| C[C@@]12OC=C(O)[C@@H]1O2 | 12 ± 1 | 77 ± 1 |


C=N/N=C\NC.CC1(N=O)NP1

| product | reaction energy (kcal/mol) | barrier (kcal/mol) |
|---|---|---|
| CN/C=N\N(C)P1NC1(C)N=O | -19 ± 1 | 40 ± 1 |


CC1=NC(F)=C(N)OC1

| product | reaction energy (kcal/mol) | barrier (kcal/mol) |
|---|---|---|
| C=C(C)/N=C(/F)C(N)=O | -14 ± 1 | 19 ± 1 |
| CC1=COC(N)C(F)=N1 | -5 ± 1 | 47 ± 1 |
| CC1COC(=N)C(F)=N1 | -9 ± 1 | 63 ± 1 |
| C=C1COC(N)C(F)=N1 | 1 ± 1 | 65 ± 1 |
| CC1=NC(F)=C([NH-])[OH+]C1 | 60 ± 1 | 67 ± 1 |
| C=C1COC(N)=C(F)N1 | 10 ± 1 | 72 ± 1 |


C/C(N)=C(\N)CC(O)Cl

| product | reaction energy (kcal/mol) | barrier (kcal/mol) |
|---|---|---|
| C/C(N)=C(\N)CC=O.Cl | 13 ± 1 | 32 ± 1 |
| C/C(N)=C(\N)C(Cl)CO | 5 ± 1 | 66 ± 1 |
| C/C(N)=C(N)/C=C/Cl.O | 15 ± 1 | 71 ± 1 |


CC1(N)CCC(=O)S1

| product | reaction energy (kcal/mol) | barrier (kcal/mol) |
|---|---|---|
| CC1([S-])CCC(=O)[NH2+]1 | 33 ± 1 | 34 ± 1 |
| CC(=N)CCC(=O)S | 15 ± 1 | 38 ± 1 |
| C/C(N)=C\CC(=O)S | 19 ± 1 | 44 ± 1 |
| CCC(=O)SC(C)=N | 14 ± 1 | 105 ± 1 |


C=C(C)/N=C/CF

| product | reaction energy (kcal/mol) | barrier (kcal/mol) |
|---|---|---|
| CC1=NC(CF)C1 | 1 ± 1 | 37 ± 1 |
| CC(C)=N/C=C/F | -3 ± 1 | 62 ± 1 |
| FCCN=C1CC1 | 21 ± 1 | 74 ± 2 |
| C=C=NC(=C)C.F | 16 ± 1 | 80 ± 1 |
| C=C=NC(C)CF | 6 ± 1 | 100 ± 2 |


C=CC(C)(Cl)CO

| product | reaction energy (kcal/mol) | barrier (kcal/mol) |
|---|---|---|
| C/C=C(\C)Cl.C=O | 19 ± 1 | 47 ± 1 |
| C/C=C(/C)Cl.C=O | 18 ± 1 | 48 ± 1 |
| C=C/C(C)=C/O.Cl | 12 ± 1 | 51 ± 1 |
| C=CC(=C)CO.Cl | 19 ± 1 | 53 ± 1 |
| C/C=C(/C)C(O)Cl | -3 ± 1 | 66 ± 1 |
| C=C=C(C)CO.Cl | 31 ± 1 | 67 ± 1 |
| C[C@@H]1OC[C@]1(C)Cl | 6 ± 1 | 70 ± 1 |
| C[C@@H]1OC[C@@]1(C)Cl | 6 ± 1 | 72 ± 1 |
| CC1(Cl)CCOC1 | -8 ± 1 | 72 ± 1 |
| C=CC(C)Cl.C=O | 22 ± 1 | 95 ± 1 |